Retro-[2+2] cycloaddition: 6 computed examples (gas phase, no zero-point energy; products apart; closed-shell steps only; machine-learned potential)

reaction energy, barrier in kcal/mol
- NOC(=C=O)C1=COC1=O → C#CC(=C=O)ON.O=C=O: -15.4 ± 0.7, 39.2 ± 0.7
- O=C(C#CCl)C1CC=N1 → C#N.C=CC(=O)C#CCl: -3.0 ± 0.6, 41.1 ± 2.1
- FCC1(Br)CCO1 → C=C.O=C(Br)CF: 5.4 ± 0.5, 60.5 ± 0.5
- C=NCC1(C)CCC1(C)C → C=C(C)C.C=NCC(=C)C: 19.4 ± 0.7, 65.0 ± 2.1
- C[C@H]1O[C@@](C)(Br)[C@H]1P → C/C(Br)=C/P.CC=O: 11.0 ± 0.6, 65.5 ± 0.6
- O=C(Cl)SC1CCC1 → C=C.C=CSC(=O)Cl: 24.8 ± 0.6, 70.0 ± 2.1